Substituent effects on [R]C=N with ozone (addition), computed (gas phase, no zero-point energy; relative to separate molecules; lowest routes found)

R = hydroxy: N=CO.O=[O+][O-] → N=C(O)OOO

| R | barrier (kJ/mol) | reaction energy (kJ/mol) |
|---|---|---|
| tert-butyl | 67 ± 9 | -233 ± 3 |
| 2-thienyl | 102 ± 9 | -228 ± 3 |
| carbamoyl | 106 ± 9 | -232 ± 3 |
| methoxy | 144 ± 9 | -214 ± 2 |
| hydroxy | 153 ± 9 | -212 ± 3 |